Isomers, calculated energies in kJ/mol (gas phase, electronic energies; best shapes found; from a machine-learned potential)

OB(O)N1C=CNC=C1 < [O-]B(O)[N+]1=CCNC=C1 < OB(O)[N+]1=CCN=C[CH-]1 < [O-]B(O)N1C=C[NH+]=CC1 < OB(O)N1C=CN[C]C1
0, 90 ± 3, 101 ± 3, 126 ± 3, 140 ± 3

CC(O)=C=CC(O)(F)C=O < CC#C[C@@H](O)[C@@](O)(F)C=O < CC#C[C@H]1O[C@H](O)[C@]1(O)F < C/C=C1/O[C@H]1[C@@](O)(F)C=O < CC1=C=C(O)C(O)(F)CO1
0, 5 ± 3, 44 ± 3, 45 ± 3, 52 ± 3

C1=C(N2CCOC2)CPO1 < O=C/C(=C\P)N1CCOC1 < O=CC1(N2CCOC2)CP1 < C=CN(CO)/C(C=O)=C/P < O/C=C(\C=P)N1CCOC1
0, 60 ± 3, 66 ± 3, 79 ± 3, 104 ± 3

N=C1N=C(Cl)C2(C=C2)O1 ≈ O=C1N=C(Cl)C2=CC2N1 < [O-]C1=NC(Cl)=C=CC=[NH+]1 < ClC1=C2[C@H]3NC(=N1)O[C@@H]23
0, 0, 29 ± 3, 267 ± 9

C=C(C1C=CCN1)N(C)C < CN(C)[C@@]12C[C@H]3CN[C@@H]1[C@H]32 < C=CC(N=C)C(=C)N(C)C
0, 59 ± 3, 67 ± 3

CC1=C(C)OC(=N)C1 < CC(=O)/C(C)=C\C=N < CC(=O)C(C)C=C=N < CC(C)=C(C)OC#N < C=C=C(C)CC(=N)O < C=C1O[C@@]2(N)C[C@@]12C
0, 46 ± 2, 82 ± 2, 93 ± 2, 96 ± 2, 180 ± 2

CC1(S)CCCO1 < CC1CCCOS1 < CC(=S)CCCO < C/C(S)=C\CCO < C=C(S)CCCO < C[C@@]1(S)C[C@H]1CO
0, 38 ± 2, 39 ± 2, 55 ± 2, 60 ± 2, 87 ± 2

C/C(=[NH+]/[O-])C(C)Br ≈ CO/N=C(\C)CBr < CON/C(C)=C/Br
0, 0, 66 ± 2

C=N/C(C)=N/S < C=NS/N=C/C < C=NC(C)N=S
0, 24 ± 9, 97 ± 9

C=C(N)[C@@H](C)[C@@H](N)C#N < C=C(N)[C@@H](C)[C@H](N)C#N < C/C=C(\N)CN=C=CN < C/C=C(N)/C=N/[C-]=C\[NH3+]
0, 4 ± 3, 141 ± 3, 334 ± 3